Lowest calculated barriers found (electronic energies, gas phase; products apart; from a machine-learned potential, ±0.6 kcal/mol)

product, barrier, reaction energy (kcal/mol)

Start: CC12OC3CC1[BH2-][S+]2C3
CC1=[O+][C@H]2CS[BH2-][C@@H]1C2	6.8	+2.3
BC1=C(C)SCC(O)C1	68.1	+9.3
Start: C=C(CC)OC(=N)CC
CCC#N.CCC(C)=O	32.3	-7.3
C=C=CC.CCC(N)=O	54.4	+14.4
C/C=C1\CC(N)(CC)O1	59.3	+4.8
CCC(=N)CC(=O)CC	69.3	-12.0
C#CCC.CCC(=N)O	78.1	+26.3